Isomers by computed energy, kJ/mol (gas phase, no zero-point energy; best shapes found; ±3 kJ/mol)

COC(=O)CC(=O)OCF < O=C1CC(O)(OCF)CO1 < CO/C(O)=C/C(=O)OCF ≈ COC(=O)/C=C(\O)OCF
0, 25, 34, 34